Calculated reactions, lowest barriers found (gas phase, no zero-point energy; relative to separate molecules; products apart, ions in contact; closed-shell steps only; from a machine-learned potential)

reaction, barrier, reaction energy (kcal/mol)
CC[C@@H]1O[C@]1(N)[C@@H](S)C[SiH3] -> CC[C@H](O)C(=N)[C@@H](S)C[SiH3] | 33.3 ± 0.7 | -11.3 ± 0.7
CC[C@@H]1O[C@]1(N)[C@@H](S)C[SiH3] -> CCC(O)/C(N)=C(/S)C[SiH3] | 39.1 ± 0.7 | -11.0 ± 0.7
CC[C@@H]1O[C@]1(N)[C@@H](S)C[SiH3] -> CC[C@@H]1O[C@]1(N)/C=C/[SiH3].S | 62.8 ± 0.8 | 19.8 ± 0.7
C=C[C@@](C)(C=O)[C@](C)(S)Cl -> C=C/C(C)=C/O.CC(=S)Cl | 38.8 ± 0.7 | 18.0 ± 0.7
C=C[C@@](C)(C=O)[C@](C)(S)Cl -> C=C/C(C)=C\O.CC(=S)Cl | 39.5 ± 0.7 | 18.7 ± 0.7
C=C[C@@](C)(C=O)[C@](C)(S)Cl -> C=CC(C)(C=O)C(=C)S.Cl | 40.6 ± 0.7 | 15.8 ± 0.7
C=C[C@@](C)(C=O)[C@](C)(S)Cl -> C/C=C(/C)C=O.CC(=S)Cl | 40.9 ± 0.7 | 10.2 ± 0.7
C=C[C@@](C)(C=O)[C@](C)(S)Cl -> C=CC(C)(C=O)C(C)=S.Cl | 43.2 ± 0.7 | 12.1 ± 0.7
C=C[C@@](C)(C=O)[C@](C)(S)Cl -> C=C[C@@]1(C)[C@@H](O)S[C@]1(C)Cl | 43.3 ± 0.7 | 0.4 ± 0.7
C=C[C@@](C)(C=O)[C@](C)(S)Cl -> C/C=C(\C)C=O.C=C(S)Cl | 55.1 ± 0.7 | 16.4 ± 0.7
CC1CCN=C1N(C)C -> C/N=C1\C(C)CCN1C | 80.3 ± 0.6 | -0.1 ± 0.6
CC1CCN=C1N(C)C -> C.CN(C)C1=CCC=N1 | 84.1 ± 0.7 | 22.2 ± 0.6
CC1CCN=C1N(C)C -> C=NC(=C(C)C)N(C)C | 104.2 ± 0.8 | 30.6 ± 0.6
CC1CCN=C1N(C)C -> C=NC(C(=C)C)N(C)C | 105.4 ± 0.6 | 31.9 ± 0.6
N=C/C(O)=C\N.S=c1[nH][nH]scno1 -> N/C=C(/O)C(N)Sc1n[nH]scno1 | 11.5 ± 1.0 | -6.8 ± 1.0
N=C/C(O)=C\N.S=c1[nH][nH]scno1 -> N[C@@H]1S[C@@]2(NC=C1O)NNSC=NO2 | 26.2 ± 1.0 | -19.0 ± 1.0
N=C/C(O)=C\N.S=c1[nH][nH]scno1 -> N=CC(=O)[C@@H](N)[C@H]1NOC(=S)NNS1 | 28.5 ± 1.0 | -23.4 ± 1.0
N=C/C(O)=C\N.S=c1[nH][nH]scno1 -> N=CC(O)(CN)Sc1n[nH]scno1 | 37.4 ± 1.0 | -6.3 ± 1.0
N=C/C(O)=C\N.S=c1[nH][nH]scno1 -> N=C=C(O)[C@@H](N)S[C@@H]1NNSC=NO1 | 50.8 ± 1.0 | 9.6 ± 1.0
C=C(N=O)C(C)OCN=O -> CC(OCN=O)C1=NOC1 | 37.8 ± 2.1 | -1.6 ± 2.1
C=C(N=O)C(C)OCN=O -> CC1OC=NOC/C1=N/O | 42.5 ± 2.1 | -38.9 ± 0.7
C=C(N=O)C(C)OCN=O -> C=C(N=O)C(C)=O.C=NO | 45.3 ± 2.1 | -9.6 ± 2.1
C=C(N=O)C(C)OCN=O -> C/C(=N/[O-])C(C)OC=[N+]=O | 46.3 ± 2.1 | 4.8 ± 2.1
O[C@@H]1CC=C2CS[C@@H]21 -> OC1C=CC(CS)=C1 | 57.6 ± 0.6 | -5.5 ± 0.6
O[C@@H]1CC=C2CS[C@@H]21 -> O=CCC=C1CSC1 | 82.8 ± 0.6 | 2.6 ± 0.6
O[C@@H]1CC=C2CS[C@@H]21 -> C1C[C@@]23CS[C@@H]2[C@@H]1O3 | 88.0 ± 2.2 | 21.9 ± 0.6
CO[C@@]12C=C(C)CC[C@@H]1CC2 -> C=O.C[C@H]1C=C2CC[C@H]2CC1 | 53.9 ± 0.4 | 20.6 ± 0.4
CO[C@@]12C=C(C)CC[C@@H]1CC2 -> C=CCC/C(=C/C(=C)C)OC | 64.0 ± 0.4 | 20.4 ± 0.4
CO[C@@]12C=C(C)CC[C@@H]1CC2 -> C=CCC/C(C)=C\C(=C)OC | 74.7 ± 2.0 | 18.0 ± 0.4
CO[C@@]12C=C(C)CC[C@@H]1CC2 -> CC1=CC2=CCC2CC1.CO | 76.3 ± 0.4 | 24.3 ± 0.4
CN1CC=COC1=C=S -> C[N+](=C=C=S)C/C=C\[O-] | 35.8 ± 2.1 | 34.9 ± 2.1
CN1CC=COC1=C=S -> C=CC1O/C(=N/C)C1=S | 46.9 ± 0.7 | -6.2 ± 0.6
O=C([O-])CCc1ccco1 -> O=C1CC/C(=C\C=C/[O-])O1 | 46.5 ± 0.4 | 14.9 ± 0.4
O=C([O-])CCc1ccco1 -> [O-]/C(O)=C\Cc1ccco1 | 54.8 ± 0.4 | 22.6 ± 0.4
O=C([O-])CCc1ccco1 -> [O-]C1=CCC2(CC=CO2)O1 | 70.6 ± 0.5 | 29.3 ± 0.4
O=C([O-])CCc1ccco1 -> C=C([O-])OC1C=COC1=C | 71.1 ± 0.5 | 50.8 ± 0.5
O=C([O-])CCc1ccco1 -> O=C1CCO1.[c-]1ccco1 | 73.8 ± 0.4 | 68.8 ± 0.5
O=C([O-])CCc1ccco1 -> C=C.O=C=O.[c-]1ccco1 | 78.0 ± 0.4 | 66.9 ± 0.4
O=C([O-])CCc1ccco1 -> O=C1CC/C([O-])=C/C=C\O1 | 80.0 ± 0.5 | 40.7 ± 0.4
C=C(O)/C(C)=C\C(C)C -> CC(=O)/C(C)=C\C(C)C | 54.8 ± 0.4 | -11.2 ± 0.4
C=C(O)/C(C)=C\C(C)C -> CC(C)CC1(C)CC1=O | 56.5 ± 0.4 | 12.8 ± 0.4
C=C(O)/C(C)=C\C(C)C -> C=C1OC1(C)CC(C)C | 64.1 ± 0.4 | 17.9 ± 0.4
C=C(O)/C(C)=C\C(C)C -> C/C(=C/C(C)C)C[C]O | 74.2 ± 0.4 | 45.5 ± 0.4
CCC(C)C(=O)[O-] -> CC/C(C)=C(\[O-])O | 55.1 ± 0.3 | 25.8 ± 0.3
CCC(C)C(=O)[O-] -> CC/C(C)=C(/[O-])O | 57.2 ± 0.3 | 25.8 ± 0.3
CCC(C)C(=O)[O-] -> C=CCC.O=[C-]O | 72.4 ± 0.3 | 59.3 ± 0.3
CCC(C)C(=O)[O-] -> C/C=C/C.O=[C-]O | 72.6 ± 0.3 | 60.6 ± 0.3
CCC(C)C(=O)[O-] -> C/C=C(/[O-])OCC | 101.9 ± 0.3 | 39.6 ± 0.3
CCC(C)C(=O)[O-] -> CC/C=C(/[O-])OC | 103.9 ± 0.3 | 40.4 ± 0.3
CCC(C)C(=O)[O-] -> [CH2-]C(C)C(=O)OC | 106.6 ± 0.3 | 69.2 ± 0.3
C=C=CC(=O)COC -> C#C/C=C(\O)COC | 41.4 ± 0.4 | 4.7 ± 0.3
C=C=CC(=O)COC -> C=C=CC(=C)O.C=O | 59.5 ± 0.4 | 15.3 ± 0.3
C=C=CC(=O)COC -> CC[O+]1[C-]=CC(=O)C1 | 96.4 ± 0.4 | 35.4 ± 0.5